Calculated reactions, lowest barriers found (electronic energies, gas phase; reactants and products apart; machine-learned potential, ±0.6 kcal/mol)

reactant: C=C=CC1CCC1.FB(F)F
product: FC/C(=C\C1CCC1)B(F)F
barrier: 39.9 kcal/mol
reaction energy: 5.5 kcal/mol

* * *

reactant: C=C=CBr.FB(F)F
product: C=C(F)C(Br)B(F)F
barrier: 36.1 kcal/mol
reaction energy: 5.1 kcal/mol

reactant: C=C=CBr.FB(F)F
product: C=C(B(F)F)C(F)Br
barrier: 36.6 kcal/mol
reaction energy: 3.1 kcal/mol

reactant: C=C=CBr.FB(F)F
product: F.FB(F)C=C=CBr
barrier: 52.0 kcal/mol
reaction energy: 26.6 kcal/mol

* * *

reactant: C=C=CCO.FB(F)F
product: C=C(F)C(CO)B(F)F
barrier: 33.4 kcal/mol
reaction energy: 5.2 kcal/mol

reactant: C=C=CCO.FB(F)F
product: C=C(B(F)F)C(F)CO
barrier: 35.0 kcal/mol
reaction energy: 3.6 kcal/mol

reactant: C=C=CCO.FB(F)F
product: C#CC(C[OH2+])[B-](F)(F)F
barrier: 46.8 kcal/mol
reaction energy: 40.7 kcal/mol

* * *

reactant: C=C=CC1CO1.FB(F)F
product: C=C(F)[C@H](B(F)F)[C@H]1CO1
barrier: 33.2 kcal/mol
reaction energy: 6.7 kcal/mol